Computed activation energies (gas phase, no zero-point energy; relative to separate molecules; closed-shell steps only; machine-learned potential)

Cl[CH2:1][S:2][CH3:3] → Cl[CH3:1].[S:2]=[CH2:3] (loss of chloromethane): broken C1-S2, C3-H4; formed C1-H4; barrier 75.8 ± 2.0 kcal/mol

[CH3:1][S:2][CH2:3][Cl:4] → [CH3:1][CH2:3][S:2][Cl:4] (rearrangement): broken C1-S2, C3-Cl4; formed C1-C3, S2-Cl4; barrier 77.2 ± 0.4 kcal/mol

C[S:2][CH2:1]Cl → C[SH+:2][CH-:1]Cl ([1,2] hydrogen shift): broken C1-H3; formed S2-H3; barrier 84.5 ± 0.3 kcal/mol

C1NPS[C:2]1=[CH2:1].CCCN1C[NH:3]1 → CCCN1C[N:3]1[CH2:1][CH:2]1CNPS1 (addition): broken N3-H4; formed C1-N3, C2-H4; barrier 77.4 ± 0.9 kcal/mol

CO[C@H](C)[C@@H:1](C=[O:2])[O:3][NH2:4] → COC(C)/[CH:1]=C/[OH:2].[O:3]=[NH:4] (fragmentation): broken C1-O3, N4-H5; formed O2-H5; barrier 48.4 ± 0.7 kcal/mol

CO[C@H](C)[C@@H:1](C=[O:2])O[NH2:3] → COC(C)/[C:1](=C/[OH:2])O[NH2:3] (rearrangement): broken C1-H4, N3-H5; formed O2-H5, N3-H4; barrier 52.8 ± 0.6 kcal/mol

N[C:1](CCl)=[O:2].[FH:3] → N[C:1](CCl)([OH:2])[F:3] (addition): broken F3-H4; formed C1-F3, O2-H4; barrier 27.9 ± 0.4 kcal/mol

O=[C:1](CCl)[NH2:2].[FH:3] → O=[C:1](CCl)[F:3].[NH3:2] (exchange): broken C1-N2, F3-H4; formed C1-F3, N2-H4; barrier 31.2 ± 0.4 kcal/mol